Computed barriers and reaction energies (electronic energies, gas phase; reactants and products apart; closed-shell steps only)

reactant: CC(CO)[NH:3]O.N=[C:1]=C(N)[NH2:2]
product: CC(CO)[NH:3]O.N=[CH:1]C(N)=[NH:2]
bonds: broken N2–H4, N3–H5; formed C1–H5, H4–N3
barrier: 27.4 ± 0.8 kcal/mol
reaction energy: -29.3 ± 0.8 kcal/mol

reactant: CC[O:1][C:2](C)=C=C[OH:3]
product: CC[OH:1].C[C:2]#CC=[O:3]
bonds: broken O1–C2, O3–H4; formed O1–H4
barrier: 45.8 ± 0.3 kcal/mol
reaction energy: 13.2 ± 0.3 kcal/mol

reactant: CCOC(C)=[C:1]=C[OH:2]
product: CCO/C(C)=[CH:1]/C=[O:2]
bonds: broken O2–H3; formed C1–H3
barrier: 47.0 ± 0.3 kcal/mol
reaction energy: -26.6 ± 0.3 kcal/mol

reactant: CC([O:3][CH2:2][CH3:1])=[C:4]=CO
product: CC(=[O:3])/[CH:4]=C/O.[CH2:1]=[CH2:2]
bonds: broken C1–H5, C2–O3; formed C4–H5
barrier: 48.1 ± 0.3 kcal/mol
reaction energy: -8.7 ± 0.3 kcal/mol

reactant: C[CH2:1][O:2][C:3](C)=C=[CH:4]O
product: C[C:3]#C[CH2:4]O.C[CH:1]=[O:2]
bonds: broken C1–H5, O2–C3; formed C4–H5
barrier: 51.1 ± 0.3 kcal/mol
reaction energy: 12.0 ± 0.3 kcal/mol

reactant: CCOC(=C=[CH:2][OH:3])[CH3:1]
product: CCOC(C#[CH:2])=[CH2:1].[OH2:3]
bonds: broken C1–H4, C2–O3; formed O3–H4
barrier: 68.4 ± 0.3 kcal/mol
reaction energy: 16.9 ± 0.3 kcal/mol

reactant: CC(=C=CO)[O:3][CH2:2][CH3:1]
product: CC(=C=CO)[OH:3].[CH2:1]=[CH2:2]
bonds: broken C1–H4, C2–O3; formed O3–H4
barrier: 73.2 ± 0.3 kcal/mol
reaction energy: 19.3 ± 0.3 kcal/mol

reactant: Cl[C@H]1OCC(=[CH2:1])[O:4][C@H:2]1[NH2:3]
product: ClC(OCC([CH3:1])=[O:4])[CH:2]=[NH:3]
bonds: broken C2–O4, N3–H5; formed C1–H5
barrier: 40.8 ± 0.6 kcal/mol
reaction energy: 2.4 ± 0.6 kcal/mol

reactant: C=C1CO[C@@H](Cl)[C@@H:1]([NH2:2])[O:3]1
product: C=C(COC(Cl)[CH:1]=[NH:2])[OH:3]
bonds: broken C1–O3, N2–H4; formed O3–H4
barrier: 56.7 ± 0.6 kcal/mol
reaction energy: 12.9 ± 0.6 kcal/mol

reactant: C1(=[CH2:1])[CH2:2][O:3][C@H:4]([Cl:5])[C@H:6]([NH2:7])[O:8]1
product: C1(=[O:8])[CH2:1][CH2:2]1.[ClH:5].[O:3]=[CH:4][CH:6]=[NH:7]
bonds: broken C2–O3, C4–Cl5, C6–O8, N7–H9; formed C1–C2, Cl5–H9
barrier: 67.9 ± 0.6 kcal/mol
reaction energy: 52.0 ± 0.6 kcal/mol

reactant: N[C@@H]1OC(=[CH2:1])[CH2:2][O:3][C@@H:4]1Cl
product: NC(OC([CH3:1])=[CH2:2])[C:4](Cl)=[O:3]
bonds: broken C2–O3, C4–H5; formed C1–H5
barrier: 69.4 ± 0.6 kcal/mol
reaction energy: -7.4 ± 0.6 kcal/mol

reactant: CC(C)[C@H:1]1[CH2:2][Si@@H:3]1C
product: CC(C)[CH:1]=[Si:3](C)[CH3:2]
bonds: broken C1–C2, Si3–H4; formed C2–H4
barrier: 67.3 ± 2.1 kcal/mol
reaction energy: 0.7 ± 0.5 kcal/mol

reactant: CC(C)[C@@H:1]1[CH2:2][Si@H:3]1C
product: CC(C)/[C:1]([CH3:2])=[SiH:3]\C
bonds: broken C1–H4, C2–Si3; formed C2–H4
barrier: 71.4 ± 0.5 kcal/mol
reaction energy: 11.3 ± 0.5 kcal/mol

reactant: O=C1SC(=S)CC([NH2:1])[NH:2]1
product: [O-]C1=[N:2]C([NH3+:1])CC(=S)S1
bonds: broken N2–H3; formed N1–H3
barrier: 44.3 ± 0.6 kcal/mol
reaction energy: 35.0 ± 0.6 kcal/mol

reactant: O=C1N[CH:2]([NH2:1])[CH2:3]C(=[S:4])S1
product: O=C(N[CH:2]=[NH:1])SC(=[CH2:3])[SH:4]
bonds: broken N1–H5, C2–C3; formed S4–H5
barrier: 46.5 ± 0.7 kcal/mol
reaction energy: 20.5 ± 0.6 kcal/mol

reactant: N[CH:1]1CC(=S)[S:2][C:3](=O)[NH:4]1
product: O=[C:3]=[NH:4].[NH2+]=[CH:1]CC(=S)[S-:2]
bonds: broken C1–N4, S2–C3
barrier: 47.5 ± 0.6 kcal/mol
reaction energy: 40.5 ± 0.6 kcal/mol

reactant: O=C1NC([NH2:1])C[C:2](=S)[S:3]1
product: O=C(NC1C[C:2](=S)[NH:1]1)[SH:3]
bonds: broken N1–H4, C2–S3; formed N1–C2, S3–H4
barrier: 51.3 ± 0.6 kcal/mol
reaction energy: 12.3 ± 0.6 kcal/mol

reactant: O=C1NC([NH2:1])C[C:2](=[S:3])S1
product: O=C1N[C@@H]2C[C@:2]([SH:3])(S1)[NH:1]2
bonds: broken N1–H4; formed N1–C2, S3–H4
barrier: 52.4 ± 0.6 kcal/mol
reaction energy: 17.9 ± 0.6 kcal/mol

reactant: NC1CC(=S)[S:1][C:2](=O)[NH:3]1
product: NC(CC(=S)[SH:1])[N:3]=[C:2]=O
bonds: broken S1–C2, N3–H4; formed S1–H4
barrier: 55.2 ± 0.7 kcal/mol
reaction energy: 13.4 ± 0.6 kcal/mol

reactant: NOCC[O:1][CH:2](NS)[NH2:3]
product: NOCC[OH:1].SN[CH:2]=[NH:3]
bonds: broken O1–C2, N3–H4; formed O1–H4
barrier: 46.3 ± 0.6 kcal/mol
reaction energy: 11.5 ± 0.6 kcal/mol

reactant: NOCC[O:1][CH:2](N)[NH:3]S
product: N/[CH:2]=[N:3]/S.NOCC[OH:1]
bonds: broken O1–C2, N3–H4; formed O1–H4
barrier: 48.5 ± 0.6 kcal/mol
reaction energy: 9.2 ± 0.6 kcal/mol

reactant: NC(NS)O[CH2:3][CH2:2][O:1]N
product: NC(NS)O[CH:3]=[CH2:2].N[OH:1]
bonds: broken O1–C2, C3–H4; formed O1–H4
barrier: 71.0 ± 0.7 kcal/mol
reaction energy: 12.8 ± 0.6 kcal/mol

reactant: CSC(=S)C1=C[CH2:1][O:2]1
product: CSC(=S)C(C=[CH2:1])=[O:2]
bonds: broken C1–O2
barrier: 31.5 ± 0.6 kcal/mol
reaction energy: -21.6 ± 0.6 kcal/mol

reactant: CSC(C1=C[CH2:2]O1)=[S:1]
product: CS/C(=C1\C=[CH:2]O1)[SH:1]
bonds: broken C2–H3; formed S1–H3
barrier: 61.2 ± 0.6 kcal/mol
reaction energy: 11.4 ± 0.6 kcal/mol

reactant: CSC(=[S:1])[C:2]1=CC[O:3]1
product: C/[S+]=C1/[S:1]/[C:2]1=C/C[O-:3]
bonds: broken C2–O3; formed S1–C2
barrier: 67.6 ± 0.8 kcal/mol
reaction energy: 61.7 ± 0.6 kcal/mol

reactant: CSC(C1=C[CH2:2]O1)=[S:1]
product: CS/C(=C1/C=[CH:2]O1)[SH:1]
bonds: broken C2–H3; formed S1–H3
barrier: 72.8 ± 0.6 kcal/mol
reaction energy: 14.1 ± 0.6 kcal/mol

reactant: C=C(C)[CH:1](CNC)[CH2:2][F:3]
product: C=C(C)[C:1](CNC)=[CH2:2].[FH:3]
bonds: broken C1–H4, C2–F3; formed F3–H4
barrier: 64.1 ± 0.6 kcal/mol
reaction energy: 9.1 ± 0.6 kcal/mol

reactant: C=C(C)[CH:1](CNC)[CH2:2][F:3]
product: C=C(C)[C:1](CNC)([CH3:2])[F:3]
bonds: broken C1–H4, C2–F3; formed C1–F3, C2–H4
barrier: 78.0 ± 0.7 kcal/mol
reaction energy: -5.3 ± 0.6 kcal/mol

reactant: C[C:2](C(CF)CN[CH3:3])=[CH2:1]
product: C[C:2]1([CH3:1])C(CF)CN[CH2:3]1
bonds: broken C3–H4; formed C1–H4, C2–C3
barrier: 93.2 ± 0.6 kcal/mol
reaction energy: -16.9 ± 0.6 kcal/mol

reactant: C=C(C)[CH:1](CF)[CH2:2][NH:3]C
product: C=C(C)[CH2:1]CF.C[N:3]=[CH2:2]
bonds: broken C1–C2, N3–H4; formed C1–H4
barrier: 101.2 ± 0.6 kcal/mol
reaction energy: 19.3 ± 0.6 kcal/mol